Calculated barriers (gas phase, no zero-point energy; relative to separate molecules; closed-shell steps only)

reactant: [SiH3][CH:1]=[NH:2].c1c[cH:4][nH][cH:3]1
product: [SiH3][C@H:1]1[NH:2][C@@H:3]2C=C[C@H:4]1N2
bonds: formed C1-C4, N2-C3
barrier: 23.1 ± 0.6 kcal/mol

reactant: [SiH3][CH:1]=[NH:2].c1c[nH:4]c[cH:3]1
product: [SiH3][C@@H:1]([NH2:2])[C@H:3]1C=C[N:4]=C1
bonds: broken N4-H5; formed C1-C3, N2-H5
barrier: 25.7 ± 0.6 kcal/mol

reactant: N=C[SiH3:1].c1c[cH:3][nH][cH:2]1
product: N=C[SiH2:1][CH:3]1C=C[CH2:2]N1
bonds: broken Si1-H4; formed Si1-C3, H4-C2
barrier: 38.5 ± 0.6 kcal/mol

reactant: [SiH3][CH:1]=[NH:2].c1c[nH:4]c[cH:3]1
product: [SiH3][CH2:1][NH:2][CH:3]1C=C[N:4]=C1
bonds: broken N4-H5; formed C1-H5, N2-C3
barrier: 55.0 ± 0.6 kcal/mol

reactant: Fc1ccc(C=[NH:1])[cH:2]c1
product: FC1=C[CH:2]2C(=C[NH:1]2)C=C1
bonds: formed N1-C2
barrier: 64.0 ± 0.7 kcal/mol

reactant: Fc1cc[c:3]([CH:1]=[NH:2])cc1
product: Fc1cc[cH:3]cc1.[CH:1]#[N:2]
bonds: broken C1-C3, N2-H4; formed C3-H4
barrier: 106.1 ± 0.7 kcal/mol

reactant: Fc1cc[c:2](C=[NH:1])[cH:3]c1
product: FC1=C[CH2:3][C:2]2(C=C1)C=[N:1]2
bonds: broken N1-H4; formed N1-C2, C3-H4
barrier: 113.9 ± 0.7 kcal/mol

reactant: C(c1scc[cH:2]1)=[NH:1].C[BH2:3]
product: C[BH:3][CH:2]1C=CS/C1=C/[NH2:1]
bonds: broken B3-H4; formed N1-H4, C2-B3
barrier: 34.7 ± 0.6 kcal/mol

reactant: C[BH2:4].N=C[c:1]1cc[cH:2][s:3]1
product: C[BH-:4]1[C:1]2(C=N)C=C[CH2:2][S+:3]21
bonds: broken B4-H5; formed C1-B4, C2-H5, S3-B4
barrier: 37.5 ± 0.6 kcal/mol

reactant: N=C[c:1]1cc[cH:2][s:3]1.[CH3:4][BH2:5]
product: N=C[C:1]12C=C[CH2:2][S+:3]1[BH2-:5][CH2:4]2
bonds: broken C4-H6; formed C1-C4, C2-H6, S3-B5
barrier: 54.9 ± 0.6 kcal/mol

reactant: C[BH2:4].N=[CH:1][c:2]1ccc[s:3]1
product: C[BH2-:4][S:3]/C=C\C=[CH:2]/[C:1]#[NH+]
bonds: broken C1-H5, C2-S3; formed C2-H5, S3-B4
barrier: 93.0 ± 0.6 kcal/mol

reactant: C(C1=C2[CH2:2][N:3]2CCO1)=[S:1]
product: C1=C2OCC[N:3]=C2[CH2:2][S:1]1
bonds: broken C2-N3; formed S1-C2
barrier: 18.8 ± 0.8 kcal/mol

reactant: S=CC1=C2C[N:1]2[CH2:2][CH2:3][O:4]1
product: S=CC(C1=[N:1]C1)=[O:4].[CH2:2]=[CH2:3]
bonds: broken N1-C2, C3-O4
barrier: 49.0 ± 0.7 kcal/mol

reactant: S=CC1=[C:1]2CN2[CH2:2][CH2:3][O:4]1
product: S=CC([CH:1]1CN1[CH:2]=[CH2:3])=[O:4]
bonds: broken C2-H5, C3-O4; formed C1-H5
barrier: 70.8 ± 0.6 kcal/mol

reactant: CN(C)C=[NH:1].[CH2:2]=[PH:3]
product: CN(C)/C=[N:1]\[PH:3][CH3:2]
bonds: broken N1-H4; formed N1-P3, H4-C2
barrier: 26.9 ± 0.5 kcal/mol

reactant: C=[PH:3].CN(C)[CH:1]=[NH:2]
product: C=[P:3][NH:2][CH2:1]N(C)C
bonds: broken P3-H4; formed C1-H4, N2-P3
barrier: 32.6 ± 0.5 kcal/mol

reactant: CN([CH:1]=[NH:2])[CH3:3].[CH2:4]=[PH:5]
product: CN1[CH:1]([NH2:2])[CH2:4][PH:5][CH2:3]1
bonds: broken C3-H6; formed C1-C4, N2-H6, C3-P5
barrier: 41.2 ± 0.5 kcal/mol

reactant: OB([CH:1]=[NH:2])[OH:3]
product: OB1[CH:1]([NH2:2])[O:3]1
bonds: broken O3-H4; formed C1-O3, N2-H4
barrier: 36.0 ± 0.4 kcal/mol

reactant: O[B:3](O)[CH:1]=[NH:2]
product: O[B:3](O)[NH:2][CH:1]
bonds: broken C1-B3; formed N2-B3
barrier: 36.9 ± 0.3 kcal/mol

reactant: N=[CH:1][B:2](O)[OH:3]
product: N=[CH2:1].O[B:2]=[O:3]
bonds: broken C1-B2, O3-H4; formed C1-H4
barrier: 75.1 ± 0.3 kcal/mol

reactant: N=[CH:1][B:2](O)O
product: O[BH:2]O.[NH+]#[C-:1]
bonds: broken C1-B2, C1-H3; formed B2-H3
barrier: 88.1 ± 0.4 kcal/mol

reactant: O[B:3](O)[CH:1]=[NH:2]
product: O[B:3](O)[N:2]=[CH2:1]
bonds: broken C1-B3, N2-H4; formed C1-H4, N2-B3
barrier: 88.3 ± 2.0 kcal/mol